Computed reactions and their energies (gas phase, electronic energies; ±0.03 eV)

reaction, reaction energy (eV)
CO[C@@]12N[C@@H]1CN2SC#CF>>COC1=NCC1NC(F)=C=S  -2.27
CO[C@@]12N[C@@H]1CN2SC#CF>>COC1=NC1CNSC#CF  -0.30